Computed reactions, easiest found (electronic energies, gas phase; products apart; closed-shell steps only; from a machine-learned potential)

reaction, barrier, reaction energy (kcal/mol)
CC[C@H](CO)[C@]1(N)C[C@H]1C -> C=C(C)[C@@H](N)[C@H](CC)CO | 67.3 ± 0.8 | -5.0 ± 0.7
CC[C@H](CO)[C@]1(N)C[C@H]1C -> C=O.CCC[C@]1(N)C[C@H]1C | 93.6 ± 0.7 | 20.6 ± 0.7
CC[C@H](CO)[C@]1(N)C[C@H]1C -> CC1CC1=N.CCCCO | 116.0 ± 0.7 | 33.7 ± 0.7
C=CC1=CC[C@H]2O[C@@]12C -> C=CC(C=C)=C(C)C=O | 41.7 ± 0.4 | -4.1 ± 0.4
C=CC1=CC[C@H]2O[C@@]12C -> C=CC1=CCC(O)C1=C | 54.4 ± 0.4 | -10.9 ± 0.4
C=CC1=CC[C@H]2O[C@@]12C -> C=CC1=C(C)C(O)C=C1 | 55.8 ± 0.5 | -11.6 ± 0.4
C=CC1=CC[C@H]2O[C@@]12C -> C=CC1=CC=CC1(C)O | 63.6 ± 0.5 | -12.7 ± 0.4
C=CC1=CC[C@H]2O[C@@]12C -> C=CC1=C(C)OC=CC1 | 65.1 ± 0.4 | -13.0 ± 0.4
C=CC1=CC[C@H]2O[C@@]12C -> C=CC1=C(C)OCC=C1 | 65.3 ± 0.4 | -9.9 ± 0.4